Computed reactions and their energies (electronic energies, gas phase; reactants and products apart; machine-learned potential)

Reactions of C#C.CC(=O)O

| product | reaction energy (kcal/mol) |
|---|---|
| C=COC(C)=O | -29.1 ± 0.3 |
| C=COC(=C)O | -3.1 ± 0.3 |
| C#CC(C)=O.O | 9.9 ± 0.2 |
| C=CCC(=O)O | -36.3 ± 0.3 |

Reactions of C#CC1=C(N)[C@@H](N)[C@@](C)(F)O1

| product | reaction energy (kcal/mol) |
|---|---|
| C=C=C1O[C@](C)(F)[C@H](N)C1=N | -1.9 ± 0.8 |

Reactions of C#Cc1ccncc1.C=C/C=C/OC

| product | reaction energy (kcal/mol) |
|---|---|
| C#CC1=CC=N[C@@H]2CC=C[C@@H](OC)[C@H]12 | -8.4 ± 1.0 |